Calculated reaction path (gas phase, no zero-point energy; machine-learned potential, ±0.5 kcal/mol)

CC[C@@]1(OC)CO[C@@H]1C → C=CC(CC)(CO)OC

23
reactant, positions in Å
C -2.245 0.256 0.551
C -1.232 -0.826 0.208
C 0.154 -0.258 -0.049
O 0.634 0.536 1.008
C 0.827 -0.183 2.207
C 1.143 -1.274 -0.640
O 0.963 -0.720 -1.956
C 0.264 0.439 -1.426
C 1.079 1.720 -1.521
H -1.975 0.762 1.476
H -2.293 1.011 -0.234
H -3.242 -0.166 0.670
H -1.186 -1.570 1.007
H -1.532 -1.364 -0.694
H 1.468 -1.056 2.050
H -0.119 -0.516 2.640
H 1.314 0.492 2.904
H 2.167 -1.135 -0.284
H 0.867 -2.328 -0.599
H -0.698 0.544 -1.929
H 1.315 2.110 -0.535
H 2.010 1.504 -2.042
H 0.547 2.485 -2.081

23
transition state, 61 kcal/mol above the reactant
C -2.306 0.143 0.564
C -1.206 -0.827 0.158
C 0.138 -0.142 -0.059
O 0.540 0.634 1.052
C 0.769 -0.125 2.221
C 1.201 -1.087 -0.629
O 1.147 -0.690 -2.005
C 0.095 0.766 -1.288
C 1.092 1.739 -1.500
H -2.063 0.637 1.503
H -2.445 0.921 -0.187
H -3.255 -0.375 0.684
H -1.090 -1.608 0.912
H -1.462 -1.338 -0.772
H 1.448 -0.960 2.032
H -0.162 -0.517 2.642
H 1.225 0.546 2.944
H 2.192 -0.923 -0.195
H 0.935 -2.140 -0.518
H -0.772 0.711 -1.933
H 1.690 2.027 -0.647
H 1.593 0.585 -1.983
H 0.925 2.484 -2.263

23
product, -5 kcal/mol relative to the reactant
C -2.200 0.182 0.488
C -1.103 -0.740 -0.020
C 0.256 -0.050 -0.163
O 0.714 0.521 1.059
C 0.761 -0.337 2.180
C 1.313 -1.051 -0.664
O 1.062 -1.516 -1.979
C 0.154 1.079 -1.151
C 0.601 2.317 -0.953
H -1.936 0.612 1.455
H -2.364 1.010 -0.200
H -3.139 -0.358 0.599
H -0.995 -1.603 0.640
H -1.361 -1.143 -1.000
H 1.403 -1.205 2.018
H -0.232 -0.683 2.472
H 1.176 0.253 2.991
H 2.292 -0.571 -0.587
H 1.311 -1.940 -0.035
H -0.325 0.824 -2.091
H 1.064 2.598 -0.019
H 1.277 -0.805 -2.585
H 0.499 3.069 -1.720

Changing bonds at start, saddle and product (Å; atoms numbered as listed): O7–C8 1.45, 1.93, 2.87; C9–H22 1.09, 1.35, 3.59; O7–H22 2.46, 1.35, 0.96